Lowest calculated barriers found (gas phase, no zero-point energy; relative to separate molecules; from a machine-learned potential, ±4 kJ/mol)

reaction, reaction energy, barrier (kJ/mol)
C=C1ONC1=C=S.COC1C=C1C >> CO[C@H]1[C@@H]2C(=S)C3=C(C[C@]12C)ON3  -327  72
C=C1ONC1=C=S.COC1C=C1C >> C=C1ON/C1=C\SC1(C)C=C1OC  -123  96
C=C1ONC1=C=S.COC1C=C1C >> C=C1[C@H](OC)[C@H]1[C@]1(C)ONC1=C=S  -130  159